Calculated relative energies of isomers, kcal/mol (gas phase, electronic energies; best shapes found; from a machine-learned potential)

C=C/C(C)=C\C=N\C=O < C=CC(C)=C=CNC=O < C/C=C(/C)C#CNC=O < CC1=C(/C=N/C=O)C1C < CC1=CCC2NC=C1O2
0.0, 7.6 ± 0.6, 11.1 ± 0.6, 30.8 ± 0.6, 31.6 ± 0.7

CC1CC(=O)OC(=S)N1C#N < C/C(CC(=O)OC=S)=N\C#N < CC(C=C=O)N(C#N)C(=O)S < C=CCC(=O)OC(=S)NC#N < CC1C=C(O)OC(=S)N1C#N < C=CCC(=O)O/C(S)=N/C#N < C/C=C/C(=O)OC(=S)N=C=N < C=CCC(=O)OC(=S)N=C=N < C=CN(C#N)C(=S)OC(=C)O
0.0, 13.0 ± 0.8, 14.4 ± 0.8, 15.2 ± 0.8, 17.0 ± 0.8, 18.0 ± 0.8, 18.2 ± 0.8, 22.9 ± 0.8, 38.6 ± 0.8

COC(C)=C=C=NNCF < C=C(C#CNNCF)OC < C=C(/C=[C-]/[NH+]=N\CF)OC
0.0, 6.9 ± 0.7, 20.1 ± 0.7

CC#CCC(F)C(C)=O < CC#CC/C(F)=C(/C)O < C=C(O)C(F)CC#CC < CC1=C=C[C@H](F)[C@@H](C)O1 < C=C=C(C)O/C(C)=C/F < CC1=C=C[C@H](F)[C@@]1(C)O < CC1=C=C[C@H](F)[C@]1(C)O
0.0, 11.4 ± 0.6, 11.5 ± 0.6, 26.4 ± 0.6, 26.5 ± 0.6, 40.5 ± 2.1, 41.6 ± 0.6